Calculated reaction energies (gas phase, no zero-point energy; reactants and products apart; closed-shell steps only; from a machine-learned potential, ±2 kJ/mol)

reaction, reaction energy (kJ/mol)
C=CN(O)C(C)F>>CC(F)/N=C\CO  -124
C=CN(O)C(C)F>>C/C=N\O.C=CF  64
C=CN(O)C(C)F>>C=C/N=C(\C)F.O  -112
C=CN(O)C(C)F>>C=C=NC(C)F.O  -67
C=C1CCC(=N)O1>>C=C(O)CCC#N  6
C=C1CCC(=N)O1>>CC(=O)CCC#N  -42
C=C1CCC(=N)O1>>C=C(O)CC=C=N  121
C=C1CCC(=N)O1>>C=C1CC=C(N)O1  42
C=C1CCC(=N)O1>>CC(=O)CC=C=N  75
C=C1CCC(=N)O1>>C#CCCC(=N)O  99
C=C1CCC(=N)O1>>C#CCCC(N)=O  50
CP(Br)C=C=O.CP1SC1N>>CP(Br)/C=C(\O)NC1SP1C  -81
CP(Br)C=C=O.CP1SC1N>>CP(Br)CC(=O)NC1SP1C  -145
COC1=NC[C@@H]2C[C@]12O>>C=C/C(O)=C(\N=C)OC  73
COC1=NC[C@@H]2C[C@]12O>>COC1=C(O)CCC=N1  -24
COC1=NC[C@@H]2C[C@]12O>>COC1=C(O)CC=CN1  -11
COC1=NC[C@@H]2C[C@]12O>>COC1=NCC(C)C1=O  -86
COC1=NC[C@@H]2C[C@]12O>>COC1=NCCCC1=O  -82
COC1=NC[C@@H]2C[C@]12O>>COC1=NCC2C=C12.O  241
COC1=NC[C@@H]2C[C@]12O>>CO/C=N/CC1CC1=O  97
CC1=C[C@@H](N)N(C)[C@@H]1C>>CNC(C)/C(C)=C\C=N  51
C=C(C=O)SC(F)S>>O/C=C1\CSC(F)S1  -49
C=C(C=O)SC(F)S>>CC(=S)C=O.FC=S  56
C=C(C=O)SC(F)S>>C=C1S[C@@H](F)S[C@H]1O  -48
C=C(C=O)SC(F)S>>C=C(C=O)SC=S.F  27
C=C(C=O)SC(F)S>>C=C(S)C=O.FC=S  55
C=C(C=O)SC(F)S>>C=CSC(F)SC=O  -6
CCC(N)(S)CC>>CCC([NH3+])([S-])CC  90
CCC(N)(S)CC>>CCC(=N)CC.S  59
CCC(N)(S)CC>>C/C=C(\S)CC.N  62
CCC(N)(S)CC>>C/C=C(/S)CC.N  67
C/C(O)=C/F.CC(NF)ON>>C/C(O)=C/F.CC(=N)ON.F  -188